Calculated reaction energies (gas phase, electronic energies; products apart; closed-shell steps only; from a machine-learned potential)

Reactant: CN(C)C(=O)C(=O)CN
Product: C=N.CN(C)C(O)=C=O
Reaction energy: 275 ± 3 kJ/mol

Reactant: CN(C)C(=O)C(=O)CN
Product: C=NC.NCC(O)=C=O
Reaction energy: 236 ± 3 kJ/mol


Reactant: COC(=O)C(=O)C(=O)NC(C)=O
Product: COC(=O)C1(O)OC(C)=NC1=O
Reaction energy: -8 ± 4 kJ/mol

Reactant: COC(=O)C(=O)C(=O)NC(C)=O
Product: C=O.CC(=O)NC(=O)C(O)=C=O
Reaction energy: 178 ± 4 kJ/mol

Reactant: COC(=O)C(=O)C(=O)NC(C)=O
Product: C.COC(=O)C(=O)C(=O)N=C=O
Reaction energy: 67 ± 4 kJ/mol

Reactant: COC(=O)C(=O)C(=O)NC(C)=O
Product: CC(=O)N=C=O.COC(=O)C=O
Reaction energy: 64 ± 4 kJ/mol


Reactant: O=C(O)CC(=O)C(=O)C(=O)O
Product: C=C(O)C(=O)C(=O)O.O=C=O
Reaction energy: -13 ± 2 kJ/mol

Reactant: O=C(O)CC(=O)C(=O)C(=O)O
Product: O=C1C=C(O)OC(O)(O)C1=O
Reaction energy: 75 ± 2 kJ/mol

Reactant: O=C(O)CC(=O)C(=O)C(=O)O
Product: O=C=C(O)CC(=O)O.O=C=O
Reaction energy: 22 ± 2 kJ/mol

Reactant: O=C(O)CC(=O)C(=O)C(=O)O
Product: O=C(O)C1(O)OC(O)=CC1=O
Reaction energy: 12 ± 2 kJ/mol

Reactant: O=C(O)CC(=O)C(=O)C(=O)O
Product: O.O=C=CC(=O)C(=O)C(=O)O
Reaction energy: 112 ± 2 kJ/mol


Reactant: O=CC(=O)B(O)O
Product: O=C=COB(O)O
Reaction energy: -45 ± 2 kJ/mol

Reactant: O=CC(=O)B(O)O
Product: O=CB(O)O.[C-]#[O+]
Reaction energy: 6 ± 2 kJ/mol

Reactant: O=CC(=O)B(O)O
Product: OB1O[C@]12O[C@@H]2O
Reaction energy: 222 ± 2 kJ/mol

Reactant: O=CC(=O)B(O)O
Product: O=C1B(O)OC1O
Reaction energy: 83 ± 2 kJ/mol

Reactant: O=CC(=O)B(O)O
Product: OB(O)[C@@]12O[C@@H]1O2
Reaction energy: 290 ± 2 kJ/mol

Reactant: O=CC(=O)B(O)O
Product: O=C=C(O)B(O)O
Reaction energy: 22 ± 2 kJ/mol


Reactant: C#CC(=O)C(=O)CC(=O)O
Product: C#CC(=O)C(=C)O.O=C=O
Reaction energy: -24 ± 2 kJ/mol

Reactant: C#CC(=O)C(=O)CC(=O)O
Product: C#CC1(O)OC(=O)CC1=O
Reaction energy: 5 ± 2 kJ/mol

Reactant: C#CC(=O)C(=O)CC(=O)O
Product: O=C1CC2(O)OC=C=C1O2
Reaction energy: 222 ± 2 kJ/mol


Reactant: NC(=O)C(=O)S
Product: NC(=O)C(O)=S
Reaction energy: 5 ± 2 kJ/mol

Reactant: NC(=O)C(=O)S
Product: N=C(O)C(=O)S
Reaction energy: 64 ± 2 kJ/mol


Reactant: CC(=O)C(=O)C(=O)C1CCC1
Product: CC1(O)OC(=C2CCC2)C1=O
Reaction energy: 69 ± 2 kJ/mol

Reactant: CC(=O)C(=O)C(=O)C1CCC1
Product: C=C(O)C(=O)C(=O)C1CCC1
Reaction energy: 12 ± 2 kJ/mol

Reactant: CC(=O)C(=O)C(=O)C1CCC1
Product: CC(=O)C(=O)C(O)=C1CCC1
Reaction energy: 6 ± 2 kJ/mol


Reactant: N#CC(=O)C=O
Product: N=C=C=O.[C-]#[O+]
Reaction energy: 141 ± 2 kJ/mol

Reactant: N#CC(=O)C=O
Product: [C-]#[N+]C(=O)C=O
Reaction energy: 60 ± 2 kJ/mol

Reactant: N#CC(=O)C=O
Product: N#C[C]O.[C-]#[O+]
Reaction energy: 200 ± 2 kJ/mol

Reactant: N#CC(=O)C=O
Product: N#C[C@@]12O[C@@H]1O2
Reaction energy: 325 ± 2 kJ/mol